Lowest calculated barriers found (electronic energies, gas phase; reactants and products apart)

S=NCC1(S)CC1
  C1CC12CN=[SH]S2   energy change 13 ± 9 kJ/mol, Ea = 143 ± 9 kJ/mol
  [S-]N1CCC(=[SH+])C1   energy change 5 ± 9 kJ/mol, Ea = 189 ± 9 kJ/mol
  C=NS.SC1=CC1   energy change 147 ± 9 kJ/mol, Ea = 212 ± 9 kJ/mol
  S/N=C/C1(S)CC1   energy change -76 ± 9 kJ/mol, Ea = 216 ± 9 kJ/mol
  CCC(=S)CN=S   energy change -33 ± 9 kJ/mol, Ea = 259 ± 9 kJ/mol

* * *

CNC1CC1=N.CPC(=O)SS
  CNC(CC=N)SSC(=O)PC   energy change -189 ± 4 kJ/mol, Ea = 120 ± 4 kJ/mol
  CN[C@H]1C=C1N[C@@](O)(PC)SS   energy change 25 ± 4 kJ/mol, Ea = 203 ± 4 kJ/mol

* * *

CC=C=C(COC)N=O
  CC#C/C(COC)=N\O   energy change -66 ± 3 kJ/mol, Ea = 85 ± 3 kJ/mol
  C=C(C#CC)N=O.CO   energy change 53 ± 3 kJ/mol, Ea = 225 ± 3 kJ/mol

* * *

C/C=C(C)\C=C(\C)N
  CC/C(C)=C\C(C)=N   energy change 2 ± 2 kJ/mol, Ea = 132 ± 2 kJ/mol
  C=C/C(C)=C\C(C)N   energy change 36 ± 2 kJ/mol, Ea = 195 ± 3 kJ/mol

* * *

C=C(SS)C(C)N
  CC(N)C1(C)SS1   energy change -29 ± 2 kJ/mol, Ea = 217 ± 2 kJ/mol
  CC(N)C1CS1=S   energy change 49 ± 2 kJ/mol, Ea = 247 ± 9 kJ/mol
  C=C(S)C(C)NS   energy change 58 ± 2 kJ/mol, Ea = 255 ± 2 kJ/mol
  CC(N)C(=S)CS   energy change -1 ± 2 kJ/mol, Ea = 268 ± 9 kJ/mol
  C[C@H](N)[C@]1(S)CS1   energy change 1 ± 2 kJ/mol, Ea = 278 ± 9 kJ/mol
  C[C@H]1N[C@]1(C)SS   energy change 30 ± 2 kJ/mol, Ea = 309 ± 2 kJ/mol
  C[C@H]1N[C@@]1(C)SS   energy change 33 ± 2 kJ/mol, Ea = 312 ± 2 kJ/mol
  [CH-]=C([SH+]S)C(C)N   energy change 357 ± 2 kJ/mol, Ea = 359 ± 2 kJ/mol

* * *

C=C=CC(=S)N(CCl)OCN
  NCON(CCl)c1cccs1   energy change -140 ± 3 kJ/mol, Ea = 175 ± 3 kJ/mol
  C#C/C=C(\S)N(CCl)OCN   energy change 54 ± 3 kJ/mol, Ea = 176 ± 3 kJ/mol
  C=C=C/C(S)=N\CCl.NC=O   energy change -133 ± 3 kJ/mol, Ea = 178 ± 3 kJ/mol
  C=C=C/C(S)=N/CCl.NC=O   energy change -143 ± 3 kJ/mol, Ea = 195 ± 3 kJ/mol
  C=C=CC(=S)/N=C\Cl.NCO   energy change -61 ± 3 kJ/mol, Ea = 288 ± 3 kJ/mol
  C=CC=C=S.NCO/N=C\Cl   energy change 44 ± 3 kJ/mol, Ea = 314 ± 4 kJ/mol
  C=C=CC1SNCON1CCl   energy change 56 ± 3 kJ/mol, Ea = 334 ± 3 kJ/mol